Lowest calculated barriers found (gas phase, electronic energies; reactants and products apart; closed-shell steps only)

From C[C@H](CN)[Si@H]1COC1=O
* C=O.CC(CN)[SiH]=C=O, Ea = 49 ± 1 kcal/mol; reaction energy 47 ± 1 kcal/mol
* C[C@@H]1CN[C@]2(O)OC[Si@H]12, Ea = 56 ± 1 kcal/mol; reaction energy 16 ± 1 kcal/mol
* CC(CN)[Si](=C=O)CO, Ea = 72 ± 1 kcal/mol; reaction energy 29 ± 1 kcal/mol
* CC(CN)[SiH](C=O)C=O, Ea = 74 ± 1 kcal/mol; reaction energy 18 ± 1 kcal/mol

* * *

From C=C(C)NCCOC
* C=COC.CC(C)=N, Ea = 60 ± 1 kcal/mol; reaction energy 12 ± 1 kcal/mol
* COCCN=C(C)C, Ea = 65 ± 1 kcal/mol; reaction energy -2 ± 1 kcal/mol
* C.C=C=NCCOC, Ea = 116 ± 1 kcal/mol; reaction energy 28 ± 1 kcal/mol

* * *

From CC/C=C\NS.FCOC(F)Br
* CCCC(Br)NS.F[C]OCF, Ea = 58 ± 1 kcal/mol; reaction energy 28 ± 1 kcal/mol

* * *

From C=C(C)C#CCOCOC
* C=C=C(OC)C(=C)C.C=O, Ea = 59 ± 1 kcal/mol; reaction energy 11 ± 1 kcal/mol
* C=C(C)C#CC(C)OCO, Ea = 99 ± 2 kcal/mol; reaction energy -16 ± 1 kcal/mol
* C=C1C/C1=C/COCOC, Ea = 109 ± 1 kcal/mol; reaction energy 15 ± 1 kcal/mol